[1,2] hydrogen shift, calculated barrier and reaction energy (gas phase, electronic energies; closed-shell steps only; from a machine-learned potential)

(barrier, reaction energy; kcal/mol)
CNC1=C(S)C(CN)CC1 → C/[NH+]=C1\CC[C@H](CN)[C@@H]1[S-]: 36.7 ± 0.7, 12.8 ± 0.7
COC1=C(C)CB(C)C1 → C/[O+]=C1\C[BH-](C)C=C1C: 28.3 ± 0.6, 24.1 ± 0.6
CCCC1=C(C)OC1 → CCCC1[CH-][O+]=C1C: 67.1 ± 0.3, 47.3 ± 0.3
O=NCC(=S)C1CN1 → O=[NH+]/C=C(\[S-])C1CN1: 50.8 ± 0.6, -14.1 ± 0.6
CN1CCC2=CNC2=C1O → C[N+]1=C(O)C2=C(CC1)C[N-]2: 47.6 ± 0.7, 19.8 ± 0.7
BC1=NCCC1(C)C → [BH2-]=C1[NH+]=CCC1(C)C: 58.8 ± 0.6, 6.7 ± 0.6